Computed reactions, easiest found (electronic energies, gas phase; products apart; ±0.7 kcal/mol)

CON(/C(C)=C\O)C(N)S

| product | reaction energy (kcal/mol) | barrier (kcal/mol) |
|---|---|---|
| C/C(CO)=N\C(N)S.C=O | -22.1 | 24.7 |
| C/C(C=O)=N/C(N)S.CO | -19.7 | 26.9 |
| CON(/C(C)=C\O)C([NH3+])[S-] | 15.0 | 31.3 |
| CON(C=N)/C(C)=C\O.S | 8.1 | 31.4 |
| CO/N=C(/C)CO.NC=S | -4.2 | 33.5 |
| CO/N=C(/C)CO.N=CS | 6.9 | 43.7 |